Isomers, calculated energies in kcal/mol (electronic energies, gas phase; best shapes found)

isomer,energy
C[C@H]1N[C@@]2(N)CC[C@@H](O1)S2,0.0
C[C@H]1N=C(N)CC[C@H](S)O1,1.9 ± 0.7
C[C@H](O)N[C@@]1(N)CC=CS1,3.8 ± 0.7
C[C@@H](N)O[C@@H]1CC=C(N)S1,8.1 ± 0.7
C[C@H]1[NH2+]C(=N)CC[C@H]([S-])O1,40.3 ± 0.7
CC1N[S+]2[C-](N)CCC2O1,49.8 ± 0.7

---

isomer,energy
NSC1(F)COC=CO1,0.0
NS[C@H](F)[C@H]1OCC1=O,8.4 ± 0.6
C=COC(F)(C=O)SN,9.3 ± 0.6
NS/C(F)=C/OCC=O,13.8 ± 0.6
NS/C(F)=C/O/C=C/O,22.8 ± 0.6
N=[S+][C-](F)COCC=O,36.9 ± 0.6

---

isomer,energy
CCC(C)(C)OBNC,0.0
CBNOC(C)(C)CC,61.1 ± 0.6
CCC(C)(C)[O+]1N[BH-]1C,79.8 ± 0.7

---

isomer,energy
C#CC1=CC(=O)C1(C)C,0.0
C#C[C@]12CC(=O)[C@@]1(C)C2,6.9 ± 0.4
C=C=C=CC(=O)C(=C)C,7.4 ± 0.4
C#CC(C=C=O)C(=C)C,8.7 ± 0.4
C#C[C@]1(C)[C@@H]2C(=O)[C@@]21C,24.6 ± 0.4
CC1(C)C=C=C1C=C=O,65.8 ± 2.0

---

isomer,energy
C=C1ON[C@](O)(Cl)[C@H]1C,0.0
C=C(ON)C(C)C(=O)Cl,1.8 ± 0.6
C=C(ON)/C(C)=C(/O)Cl,20.3 ± 0.6

---

isomer,energy
C/N=C1\CCC(=O)O1,0.0
CC1=NOC(=O)CC1,27.8 ± 0.6
C=C1CCC(=O)ON1,40.1 ± 0.6
CC1=NOC(O)=CC1,45.5 ± 0.6
C/C(CC=C=O)=N/O,54.4 ± 0.6
C/C(=C/CC=O)N=O,68.0 ± 0.6

---

isomer,energy
C=C=C(F)C(O)(F)CC,0.0
CCC(O)(F)C#CCF,1.7 ± 0.6
CCC(O)=C=C(F)CF,6.1 ± 0.6

---

isomer,energy
C=C1SCNCCC1Cl,0.0
C=CC(Cl)C(=C)SCN,10.7 ± 0.6
C=C(SCN)C1(Cl)CC1,16.9 ± 0.6

---

isomer,energy
CCSN(C)C(N)=O,0.0
CCSN(C)C(=N)O,17.0 ± 0.6
CC[NH2+]C(=O)N(C)[S-],27.7 ± 0.6
CCSO/C(N)=N/C,28.2 ± 0.6
CCS[NH+](C)C(=N)[O-],36.5 ± 0.6

---

isomer,energy
C[C@H]1CC[C@H](C(=O)F)S1,0.0
CC(C)[C@H]1S[C@H]1C(=O)F,16.0 ± 0.6
C=C(C)CC(S)C(=O)F,19.4 ± 0.6
CCC/C=C(/S)C(=O)F,20.0 ± 0.6
C=C(CC)C(S)C(=O)F,21.4 ± 0.6
C[C@H]1C[C@H]1[C@@H](S)C(=O)F,27.2 ± 0.6
O[C@@]1(F)C[C@H]2C[C@H]2[C@H]1S,27.4 ± 0.6